Calculated reaction path (gas phase, no zero-point energy; from a machine-learned potential, ±0.7 kcal/mol)

C=C1C=CC(=O)NC1Cl → C=C1C=CC(=O)N=C1.Cl (loss of hydrogen chloride)

Reactant (Å):
Cl 2.206 -1.247 -0.093
C 0.867 -0.329 0.785
N 1.013 1.068 0.613
C 0.579 1.727 -0.524
C -0.473 1.042 -1.294
C -0.975 -0.137 -0.899
C -0.447 -0.827 0.266
C -1.068 -1.862 0.844
O 1.004 2.828 -0.814
H 1.019 -0.598 1.824
H 1.822 1.500 1.035
H -0.840 1.575 -2.157
H -1.798 -0.597 -1.430
H -0.656 -2.352 1.715
H -1.998 -2.240 0.444

Transition state (Å), 27.8 kcal/mol above it:
Cl 3.185 -1.038 0.942
C 0.564 -0.214 0.860
N 1.071 0.914 0.448
C 0.557 1.697 -0.624
C -0.653 1.168 -1.256
C -1.207 0.014 -0.850
C -0.626 -0.743 0.242
C -1.109 -1.920 0.691
O 1.122 2.713 -0.936
H 1.078 -0.711 1.672
H 2.018 1.111 0.788
H -1.050 1.756 -2.068
H -2.093 -0.377 -1.333
H -0.610 -2.448 1.491
H -1.986 -2.369 0.247

Product (Å), at 12.7 kcal/mol:
Cl 3.738 0.588 1.976
C 0.545 -0.376 0.628
N 1.152 0.689 0.247
C 0.548 1.505 -0.757
C -0.762 1.106 -1.297
C -1.374 -0.015 -0.884
C -0.740 -0.843 0.121
C -1.268 -1.987 0.596
O 1.126 2.497 -1.136
H 1.036 -0.974 1.393
H 2.746 0.843 1.162
H -1.185 1.762 -2.043
H -2.333 -0.318 -1.284
H -0.750 -2.566 1.348
H -2.219 -2.357 0.241

Bond lengths, start to saddle to product (Å; atoms in order): Cl1–C2 1.85, 2.75, 3.60; N3–H11 1.01, 1.03, 1.84; Cl1–H11 2.99, 2.45, 1.31


O=C1N[C@]2(F)C[C@@H]2C(Cl)=C1F → [O-]C1=C(F)C(Cl)=CCC(F)=[NH+]1 (ring opening)

Reactant (Å):
O -2.575 1.140 0.972
C -1.497 0.664 0.700
N -0.433 1.424 0.287
C 0.815 0.923 -0.125
F 1.827 1.729 0.293
C 1.018 0.198 -1.406
C 1.038 -0.544 -0.062
C -0.095 -1.367 0.380
Cl 0.120 -3.066 0.426
C -1.249 -0.802 0.747
F -2.287 -1.518 1.144
H -0.642 2.394 0.109
H 0.154 0.055 -2.037
H 1.973 0.312 -1.895
H 2.012 -0.857 0.283

Transition state (Å), 23.9 kcal/mol above it:
O -2.593 1.133 0.750
C -1.523 0.607 0.499
N -0.361 1.439 0.435
C 0.770 1.212 -0.212
F 1.782 1.988 0.135
C 0.919 0.247 -1.282
C 1.104 -0.860 -0.292
C -0.005 -1.398 0.340
Cl 0.184 -2.953 1.080
C -1.252 -0.797 0.434
F -2.300 -1.554 0.775
H -0.431 2.278 0.997
H 0.001 0.144 -1.864
H 1.792 0.440 -1.895
H 2.091 -1.240 -0.082

Product (Å), at 23.3 kcal/mol:
O -2.586 1.153 0.701
C -1.522 0.592 0.494
N -0.337 1.448 0.470
C 0.752 1.300 -0.224
F 1.742 2.119 0.059
C 0.926 0.246 -1.222
C 1.106 -0.945 -0.329
C 0.016 -1.422 0.339
Cl 0.173 -2.949 1.148
C -1.241 -0.791 0.433
F -2.300 -1.564 0.716
H -0.429 2.261 1.066
H 0.005 0.159 -1.808
H 1.788 0.450 -1.850
H 2.084 -1.370 -0.175

Changing bonds at start, saddle and product (Å; atoms numbered as listed): C4–C7 1.48, 2.10, 2.27